Isomers by computed energy, kcal/mol (gas phase, electronic energies; best shapes found; machine-learned potential)

C=NOCC(=O)O < O=C1CONCO1 < OC1=CONCO1
0, 5 ± 1, 25 ± 1

CC(C=O)C(O)O < CC(CO)=C(O)O < C=C(CO)C(O)O < CC1(C(O)O)CO1 < CO[C@@]1(C)O[C@H]1O
0, 8 ± 1, 12 ± 1, 21 ± 1, 26 ± 1

C=C(C)C(=O)F < C=C=C(F)OC < COC#CCF < COCC#CF < C=C[C-](F)[O+]=C
0, 55 ± 1, 65 ± 1, 75 ± 1, 79 ± 2

NP1SCC1C(=O)F < NSP(F)CC=C=O < NSP1CC1C(=O)F < O[C@@]1(F)NSP2C[C@H]21 < NS/P=C/C=C(\O)F
0, 22 ± 1, 25 ± 1, 29 ± 1, 46 ± 1